Isomers by computed energy, eV (gas phase, electronic energies; best shapes found; ±0.03 eV)

| isomer | energy |
|---|---|
| NC1CCCCO1 | 0.00 |
| C[C@@H]1CC[C@H](N)O1 | 0.03 |
| C[C@@H]1CC[C@H](O)N1 | 0.06 |
| C=CCCC(N)O | 0.61 |
| C[C@@H]1C[C@H]1[C@@H](N)O | 0.78 |

| isomer | energy |
|---|---|
| COCC(C)(S)CC=O | 0.00 |
| COC[C@@]1(C)C[C@H](O)S1 | 0.13 |
| COCC(C)(S)/C=C/O | 0.33 |
| COCC1(C)CCOS1 | 0.42 |

| isomer | energy |
|---|---|
| COCO[C@@H](O)[C@H](C)S | 0.00 |
| CO[C@H](OCO)[C@H](C)S | 0.01 |
| COCOC(O)CCS | 0.12 |
| COCO[C@H](S)[C@@H](C)O | 0.22 |

| isomer | energy |
|---|---|
| OC(F)COc1ccccc1 | 0.00 |
| F[C@@H]1CO[C@@]2(C=CC=CC2)O1 | 0.88 |
| F[C@@H]1CO[C@]2(C=CC=CC2)O1 | 0.90 |